Calculated reaction energies (gas phase, electronic energies; products apart, ions in contact; closed-shell steps only; machine-learned potential, ±0.5 kcal/mol)

reactant: O=[C:1]=[C:2]1CN(O[SiH3:3])CO1
product: O=[CH:1][C:2]12CN(CO1)O[SiH2:3]2
bonds: broken Si3-H4; formed C1-H4, C2-Si3
reaction energy: -22.7 kcal/mol

reactant: O=[C:1]=C1C[N:2]([O:3][SiH3])[CH2:4][O:5]1
product: O=[C:1](C(C[N:2]=[CH2:4])=[O:5])[O:3][SiH3]
bonds: broken N2-O3, C4-O5; formed C1-O3
reaction energy: -64.2 kcal/mol

reactant: O=C=C1C[N:1]([O:2][SiH3:3])CO1
product: O=C=C1C[N:1]([SiH2:3][OH:2])CO1
bonds: broken N1-O2, Si3-H4; formed N1-Si3, O2-H4
reaction energy: -65.2 kcal/mol

reactant: O=C=C1C[N:1]([O:2][SiH3])[CH2:3]O1
product: O=C=C1C[N:1]=[CH:3]O1.[SiH3][OH:2]
bonds: broken N1-O2, C3-H4; formed O2-H4
reaction energy: -33.0 kcal/mol

reactant: O=C=C1OC[N:2]([O:3][SiH3])[CH2:1]1
product: O=C=C1OC[N:2]=[CH:1]1.[SiH3][OH:3]
bonds: broken C1-H4, N2-O3; formed O3-H4
reaction energy: -31.1 kcal/mol


reactant: C=C(C)[C:1](Br)(/N=C\[CH2:3]C)[F:2]
product: C=C(C)/[C:1](Br)=N/C=[CH:3]/C.[FH:2]
bonds: broken C1-F2, C3-H4; formed F2-H4
reaction energy: 1.4 kcal/mol


reactant: ClC1=C[S:1][CH2:2]1
product: ClC(C=[S:1])=[CH2:2]
bonds: broken S1-C2
reaction energy: -2.6 kcal/mol

reactant: C1[C:2]([Cl:1])=[CH:3][S:4]1
product: C1/[C:2](=[CH:3]\[Cl:1])[S:4]1
bonds: broken Cl1-C2, C3-S4; formed Cl1-C3, C2-S4
reaction energy: 6.7 kcal/mol

reactant: C1=[C:2]([Cl:1])[CH2:4][S:3]1
product: C(=[C:2]=[CH2:4])[S:3][Cl:1]
bonds: broken Cl1-C2, S3-C4; formed Cl1-S3
reaction energy: 16.2 kcal/mol


reactant: CN[CH2:1][C@@H:2]1C[C@H:3]1F
product: CN/[CH:1]=[CH:2]/C[CH2:3]F
bonds: broken C1-H4, C2-C3; formed C3-H4
reaction energy: -14.3 kcal/mol

reactant: CNC[C@@H:1]1[CH2:2][C@H:3]1F
product: CNC/[C:1]([CH3:2])=[CH:3]\F
bonds: broken C1-H4, C2-C3; formed C2-H4
reaction energy: -10.3 kcal/mol

reactant: C[NH:1][CH2:2][C@@H:3]1C[C@H]1F
product: C[N:1]=[CH2:2].FC1C[CH2:3]1
bonds: broken N1-H4, C2-C3; formed C3-H4
reaction energy: 19.8 kcal/mol


reactant: C[NH:1][C@:2]1([O:3]C)CC[C@@H]1N
product: C/[N:1]=[C:2]1\CCC1N.C[OH:3]
bonds: broken N1-H4, C2-O3; formed O3-H4
reaction energy: 15.3 kcal/mol

reactant: CN[C@@:1]1([O:2]C)[C@@H](N)C[CH2:3]1
product: CN[C:1]1=[CH:3]CC1N.C[OH:2]
bonds: broken C1-O2, C3-H4; formed O2-H4
reaction energy: 21.2 kcal/mol


reactant: C#CC1=C(CO)[O:1][C:2]1=C
product: C#CC(C(CO)=[O:1])=[C:2]=C
bonds: broken O1-C2
reaction energy: -12.9 kcal/mol

reactant: OCC1=[C:2](C#[CH:1])[C:3](=[CH2:4])O1
product: OCC(O[C:3]#[CH:4])=[C:2]=C=[CH2:1]
bonds: broken C2-C3, C4-H5; formed C1-H5
reaction energy: 29.8 kcal/mol

reactant: C=C1OC(C[OH:3])=C1[C:2]#[CH:1]
product: C=C1OC2=C1[C:2](=[CH2:1])[O:3]C2
bonds: broken O3-H4; formed C1-H4, C2-O3
reaction energy: -1.8 kcal/mol


reactant: C[O:2]C[OH+:1]CS
product: C[OH+:2]C[O:1]CS
bonds: broken O1-H3; formed H3-O2
reaction energy: -7.0 kcal/mol

reactant: COC[OH+:1]C[SH:2]
product: COC[O:1]C[SH2+:2]
bonds: broken O1-H3; formed S2-H3
reaction energy: -0.8 kcal/mol

reactant: SC[OH+:1][CH2:2][O:3][CH3:4]
product: SC[OH+:1][CH3:4].[CH2:2]=[O:3]
bonds: broken O1-C2, O3-C4; formed O1-C4
reaction energy: -5.1 kcal/mol


reactant: C#CC1=C(C)[CH2:1][NH:2]1
product: C#CC(C(C)=[CH2:1])=[NH:2]
bonds: broken C1-N2
reaction energy: -16.3 kcal/mol

reactant: C#CC1=[C:1](C)[CH2:2]N1
product: C#C[C-]1[NH+]=[CH:2][CH:1]1C
bonds: broken C2-H3; formed C1-H3
reaction energy: 30.0 kcal/mol

reactant: CC1=C(C#[CH:1])N[CH2:2]1
product: CC1=[CH:2]NC1=C=[CH2:1]
bonds: broken C2-H3; formed C1-H3
reaction energy: 4.0 kcal/mol